Computed reactions, easiest found (electronic energies, gas phase; reactants and products apart; closed-shell steps only; from a machine-learned potential)

Reactions of C/C=C(\SC)SC(=O)O

| product | reaction energy (kJ/mol) | barrier (kJ/mol) |
|---|---|---|
| CCC(=S)SC.O=C=O | -75 ± 3 | 103 ± 3 |
| C/C=C(/S)SC.O=C=O | -27 ± 3 | 170 ± 3 |
| CSC(=S)C(C)C(=O)O | -48 ± 3 | 197 ± 3 |
| C.C=CC(=S)SC(=O)O | 72 ± 3 | 297 ± 3 |

Reactions of C=C=C=C(C)C(Cl)CO

| product | reaction energy (kJ/mol) | barrier (kJ/mol) |
|---|---|---|
| C/C(C#CCCl)=C/CO | -22 ± 3 | 208 ± 3 |
| C=CC1=C(C)C(Cl)CO1 | -151 ± 3 | 236 ± 3 |
| CC#C/C(C)=C(/Cl)CO | -47 ± 3 | 255 ± 3 |
| C=C=C1[C@@H](C)[C@H](Cl)[C@H]1O | -19 ± 3 | 286 ± 9 |
| C=C=C1OC[C@@H](Cl)[C@H]1C | -58 ± 3 | 291 ± 3 |
| C=C=C1OC[C@@H](Cl)[C@@H]1C | -61 ± 3 | 303 ± 3 |
| C[C@@H]1C#CCOC[C@@H]1Cl | 35 ± 3 | 308 ± 3 |
| C=C=C=C(C)CCl.C=O | 92 ± 3 | 419 ± 3 |

Reactions of CCC(N)P(C)O

| product | reaction energy (kJ/mol) | barrier (kJ/mol) |
|---|---|---|
| C/C=C\N.CPO | 105 ± 2 | 266 ± 9 |
| C=PC(N)CC.O | 155 ± 2 | 270 ± 2 |
| CC/C(N)=P\C.O | 112 ± 2 | 297 ± 2 |
| CCCN.CP=O | 91 ± 2 | 307 ± 2 |
| C/C=C/P(C)O.N | 51 ± 2 | 310 ± 2 |
| CC.CP(O)C=N | 78 ± 2 | 440 ± 2 |

Reactions of CCC1=C(C)CC=C1C

| product | reaction energy (kJ/mol) | barrier (kJ/mol) |
|---|---|---|
| CCC1=C(C)C=CC1C | 10 ± 2 | 142 ± 2 |
| C=C1CCC(C)=C1CC | 4 ± 2 | 328 ± 2 |
| CC#CC/C(C)=C/CC | 147 ± 2 | 451 ± 2 |

Reactions of CC[C@@]1(S)N[C@H](C)CO1

| product | reaction energy (kJ/mol) | barrier (kJ/mol) |
|---|---|---|
| CC[C@@]1([S-])[NH2+][C@H](C)CO1 | 74 ± 3 | 138 ± 3 |
| CCC(=S)NC(C)CO | -28 ± 3 | 158 ± 3 |
| C/C=C(/S)NC(C)CO | 47 ± 3 | 241 ± 3 |
| CC/C(S)=N\C(C)CO | 20 ± 3 | 265 ± 3 |
| CC.CC1COC(S)=N1 | 40 ± 3 | 416 ± 3 |

Reactions of CCC(O)(O)CC

| product | reaction energy (kJ/mol) | barrier (kJ/mol) |
|---|---|---|
| CCC(=O)CC.O | 31 ± 1 | 190 ± 1 |
| C/C=C(\O)CC.O | 78 ± 1 | 281 ± 1 |
| C/C=C(/O)CC.O | 82 ± 1 | 283 ± 1 |
| CC.CCC(=O)O | -7 ± 1 | 338 ± 1 |

Reactions of C=NC(C)/C(C)=C(\O)OC

| product | reaction energy (kJ/mol) | barrier (kJ/mol) |
|---|---|---|
| COC(=O)[C@@]1(C)CN[C@H]1C | -68 ± 3 | 127 ± 3 |
| C=NC(C)C(C)=C=O.CO | 83 ± 3 | 210 ± 3 |
| C.C=N/C=C(/C)C(=O)OC | -9 ± 3 | 272 ± 3 |

Reactions of C=C(N)/C(=N\C)C(O)=S

| product | reaction energy (kJ/mol) | barrier (kJ/mol) |
|---|---|---|
| C=C(N)/C(=[NH+]\C)C(=O)[S-] | 22 ± 3 | 37 ± 3 |

Reactions of N#CC(Cl)=C=O.N#C[C]NC#N

| product | reaction energy (kJ/mol) | barrier (kJ/mol) |
|---|---|---|
| N#C/C=N\C#N.N#CC(Cl)=C=O | -156 ± 4 | 125 ± 4 |
| N#CC#N.N#CC(=N)C(Cl)=C=O | -201 ± 4 | 143 ± 4 |

Reactions of NCSC=S

| product | reaction energy (kJ/mol) | barrier (kJ/mol) |
|---|---|---|
| C=N.S=CS | 112 ± 1 | 121 ± 2 |
| [S-]C1[NH2+]CS1 | 139 ± 2 | 142 ± 1 |
| C=S.NC=S | 80 ± 1 | 227 ± 1 |

Reactions of CCC(C)C(Cl)=C=N

| product | reaction energy (kJ/mol) | barrier (kJ/mol) |
|---|---|---|
| C[C@@H]1[C@H](C)[C@]1(Cl)C=N | -7 ± 2 | 231 ± 2 |
| CC[C@@H]1C[C@]1(Cl)C=N | -12 ± 2 | 243 ± 2 |
| CC[C@@H](C)[C@@]1(Cl)C=N1 | 47 ± 2 | 268 ± 2 |
| CC[C@@H](C)[C@]1(Cl)C=N1 | 50 ± 2 | 271 ± 2 |
| C/C=C(/Cl)C=N.C=C | 65 ± 2 | 276 ± 9 |
| C/C=C/C.NC#CCl | 173 ± 2 | 282 ± 2 |
| CCC(C)=C=C=N.Cl | 95 ± 2 | 300 ± 2 |
| CC/C=C(\Cl)C(C)=N | -69 ± 2 | 340 ± 2 |
| C.CC/C=C(/Cl)C#N | -25 ± 2 | 344 ± 2 |

Reactions of C=C1CCON1C(C)F

| product | reaction energy (kJ/mol) | barrier (kJ/mol) |
|---|---|---|
| C/C(CC=O)=N\C(C)F | -148 ± 3 | 198 ± 9 |
| C=C(CCO)/N=C(/C)F | -135 ± 3 | 266 ± 9 |
| C=C(CCO)/N=C(\C)F | -131 ± 3 | 267 ± 9 |
| C=C1CCON1.C=CF | 130 ± 3 | 342 ± 3 |